Calculated reactions (electronic energies, gas phase; relative to separate molecules; closed-shell steps only)

O[C@@H](Cl)[C@@H](O)COC(F)(F)F

| product | barrier (kJ/mol) | kind |
|---|---|---|
| Cl.O=CC(O)COC(F)(F)F | 165 ± 3 | loss of hydrogen chloride |
| O=C(F)F.O[C@@H](Cl)[C@@H](O)CF | 296 ± 3 |  |
| O.OC(Cl)/C=C\OC(F)(F)F | 324 ± 3 | loss of water |
| O.O/C(=C/Cl)COC(F)(F)F | 351 ± 3 | loss of water |
| O.O/C(Cl)=C/COC(F)(F)F | 351 ± 3 | loss of water |
| O=CCl.OCCOC(F)(F)F | 407 ± 3 |  |

C=C(CO)C(N)(O)N=O

| product | barrier (kJ/mol) | kind |
|---|---|---|
| N/C(O)=C(/CO)CN=O | 99 ± 3 | [1,3] shift of a group |
| C=C(CO)C(N)=O.N=O | 136 ± 9 |  |
| C=C(CO)C(=N)O.N=O | 154 ± 9 |  |
| C=C(CO)C(=N)N=O.O | 248 ± 3 | loss of water |
| C=C=CO.N/C(O)=N/O | 250 ± 3 |  |
| C[C@@]1([C@](N)(O)N=O)CO1 | 303 ± 3 |  |

CCOC(=O)OCOC

| product | barrier (kJ/mol) | kind |
|---|---|---|
| C=C.COCOC(=O)O | 215 ± 2 | loss of ethylene |
| C=O.CCOC(=O)OC | 359 ± 2 | loss of formaldehyde |
| CCO[C]O.COC=O | 433 ± 2 |  |
| C=O.COCOC(C)=O | 451 ± 2 | loss of formaldehyde |

CCOC1(S)NO1

| product | barrier (kJ/mol) | kind |
|---|---|---|
| CCOC(=S)NO | 134 ± 2 |  |
| CCOC(=O)NS | 138 ± 9 |  |
| CCOC(=S)ON | 156 ± 2 |  |
| CCO.S=C1NO1 | 158 ± 2 | loss of ethanol |

CS/C=C(/N)O.FC1=NCNC1

| product | barrier (kJ/mol) | kind |
|---|---|---|
| CS[C@@H](C(=N)O)[C@]1(F)CNCN1 | 125 ± 4 | addition |
| CSCC(N)(O)N1CNC=C1F | 170 ± 4 | addition |
| C[C@@]1(F)CNCN1[C@@](N)(O)C=S | 293 ± 4 |  |

C#C[C@@H](O)[C@@H](O)CCO

| product | barrier (kJ/mol) | kind |
|---|---|---|
| C=C=CO.O=CCCO | 193 ± 2 |  |
| C#C[C@@H](O)[C@@H](O)C=C.O | 297 ± 2 | loss of water |
| C#C/C(O)=C/CCO.O | 303 ± 2 | loss of water |
| C=C1O[C@@H](CCO)[C@@H]1O | 329 ± 2 |  |
| O[C@@H]1C=COCC[C@@H]1O | 340 ± 2 |  |
| C#C.O=CC(O)CCO | 356 ± 2 | loss of acetylene |
| C#CCO.O=CCCO | 360 ± 2 |  |

[C-]#[N+]C(C=O)CN

| product | barrier (kJ/mol) | kind |
|---|---|---|
| N#CNC/C=C\O | 188 ± 2 |  |
| N.[C-]#[N+]C(=C)C=O | 217 ± 2 | loss of ammonia |
| O=CC1CNC=N1 | 247 ± 2 |  |
| NCC1(C=O)C=N1 | 248 ± 2 |  |
| C=O.[C-]#[N+]/C=C/N | 289 ± 2 | loss of formaldehyde |
| [C-]#[N+]/C(=C\O)CN | 308 ± 2 | [1,3] hydrogen shift |

C=C[C@@H](O)[C@H](O)Cc1ccccc1

| product | barrier (kJ/mol) | kind |
|---|---|---|
| C/C=C/O.O/C=C\c1ccccc1 | 256 ± 2 |  |

C=CC#CC(C)S

| product | barrier (kJ/mol) | kind |
|---|---|---|
| CC=C=C1SC1C | 206 ± 2 |  |
| C=C/C=C1/SC1C | 258 ± 2 |  |
| CC=C=C=CCS | 264 ± 2 | [1,5] shift of a group |
| CC=C=C1CC1S | 336 ± 2 |  |

O=NC(Cl)(Br)N1CCCO1

| product | barrier (kJ/mol) | kind |
|---|---|---|
| O=NOCCC/N=C(\Cl)Br | 126 ± 9 |  |
| C1=NOCC1.O/N=C(/Cl)Br | 151 ± 3 |  |
| C1=NOCC1.O/N=C(\Cl)Br | 157 ± 3 |  |

N[C@@H](F)[C@H]1CCOC1=S

| product | barrier (kJ/mol) | kind |
|---|---|---|
| F.N/C=C1\CCOC1=S | 183 ± 3 | loss of hydrogen fluoride |
| F.N=CC1CCOC1=S | 237 ± 3 | loss of hydrogen fluoride |
| NC(F)C1=C(S)OCC1 | 283 ± 3 | [1,3] hydrogen shift |

N#CCC(=O)CC(=O)[O-]

| product | barrier (kJ/mol) | kind |
|---|---|---|
| N#C/C=C(\[O-])CC(=O)O | 34 ± 3 | [1,5] hydrogen shift |
| C=C([O-])CC#N.O=C=O | 68 ± 3 | dissociation |
| C=C([O-])OC(=O)CC#N | 154 ± 3 | [1,3] shift of a group |
| N#CCC(=O)/C=C(\[O-])O | 167 ± 3 | [1,3] hydrogen shift |
| O=C1COC(=O)C1.[C-]#N | 209 ± 3 | loss of cyanide |